Retro-[4+2] cycloaddition: 6 computed examples (gas phase, no zero-point energy; products apart; closed-shell steps only; from a machine-learned potential, ±3 kJ/mol)

reaction energy, barrier in kJ/mol
- FN(Br)OC1=NNOCC1 → C=C(N=N)ON(F)Br.C=O: 51, 148
- CC1=C(C)P(Cl)OC(C)(O)C1 → C=C(C)/C(C)=P\Cl.CC(=O)O: 139, 247
- N#COC#CC1=CCCCO1 → C=C.C=CC(=O)C#COC#N: 127, 226
- CC1=CNOC(C)(C)C1 → C=C(C)C=N.CC(C)=O: -66, 124
- CC1=C(S)N(C)C=NC1 → C=N/C=N/C.CC#CS: 241, 328
- BrC1CC=NCO1 → C=CN=C.O=CBr: 119, 218